Easiest reactions found, calculated (electronic energies, gas phase; products apart; ±0.018 eV)

Start: C[C@H]1C(C)(C)[C@]1(C)Cl

| product | barrier (eV) | reaction energy (eV) |
|---|---|---|
| C/C=C(\C)C(C)(C)Cl | 1.85 | -0.38 |
| C=C1C(C)C1(C)C.Cl | 2.63 | 1.24 |
| CC1=C(C)C1(C)C.Cl | 2.90 | 1.59 |

Start: CC1(C)CCCOC1(C)O

| product | barrier (eV) | reaction energy (eV) |
|---|---|---|
| CC(=O)C(C)(C)CCCO | 2.02 | 0.35 |
| CC(=O)OCCCC(C)C | 3.61 | -0.17 |
| C.CC1(C)CCCOC1=O | 3.88 | 0.14 |
| C=C(O)OCCCC(C)C | 4.85 | 0.95 |